Isomers by computed energy, kcal/mol (gas phase, no zero-point energy; best shapes found; ±0.8 kcal/mol)

COCC1=NC[C@@H](O)[C@]1(C)O < CO/C=C1/NC[C@@H](O)[C@]1(C)O < COC/C=N/CC(O)C(C)=O < C=N[C@@H](COC)[C@@](C)(O)C=O < C/N=C(/COC)C(C)(O)C=O
0.0, 6.5, 8.6, 12.3, 16.8

C=CSC(=O)OC(=O)S < C=CSC(=O)OC(O)=S < O=C(S)OCC1SC1=O
0.0, 6.0, 8.3